Calculated reaction path (gas phase, no zero-point energy; ±0.5 kcal/mol)

C/C(O)=N\C[SiH2]CO → CC(=O)NC[SiH2]CO ([1,3] hydrogen shift)

Start (Å)
C -1.01 2.28 0.08
C -0.90 1.61 -1.25
O -1.77 2.14 -2.15
N -0.17 0.65 -1.63
C 0.75 0.01 -0.70
Si -0.08 -1.49 0.07
C 1.10 -2.32 1.28
O 1.51 -1.33 2.23
H -1.91 1.94 0.58
H -0.16 2.07 0.71
H -1.11 3.36 -0.07
H -1.66 1.63 -2.95
H 1.11 0.66 0.10
H 1.62 -0.33 -1.26
H -0.45 -2.47 -0.97
H -1.30 -1.05 0.79
H 0.60 -3.16 1.78
H 1.96 -2.73 0.75
H 2.07 -1.74 2.88

Saddle point (Å), 32.8 kcal/mol above the start
C -1.04 2.40 0.22
C -0.99 1.77 -1.12
O -1.74 2.14 -2.10
N -0.25 0.79 -1.55
C 0.70 -0.01 -0.80
Si -0.12 -1.52 -0.03
C 1.06 -2.35 1.17
O 1.46 -1.34 2.10
H -1.93 2.04 0.75
H -0.16 2.15 0.82
H -1.12 3.48 0.12
H -1.01 1.13 -2.56
H 1.16 0.58 0.00
H 1.51 -0.31 -1.46
H -0.52 -2.49 -1.08
H -1.33 -1.07 0.69
H 0.56 -3.18 1.68
H 1.92 -2.76 0.64
H 2.03 -1.74 2.77

Product (Å), -9.0 kcal/mol from the start
C -0.74 2.48 0.13
C -0.90 1.94 -1.27
O -1.64 2.47 -2.09
N -0.16 0.84 -1.59
C 0.63 0.02 -0.69
Si -0.33 -1.45 -0.00
C 0.76 -2.42 1.18
O 1.27 -1.48 2.13
H -1.00 1.73 0.88
H 0.29 2.79 0.31
H -1.40 3.33 0.23
H -0.35 0.49 -2.52
H 0.99 0.63 0.14
H 1.53 -0.32 -1.21
H -0.76 -2.32 -1.11
H -1.53 -0.94 0.70
H 0.19 -3.21 1.67
H 1.57 -2.90 0.62
H 1.80 -1.95 2.77

Bond lengths, start to saddle to product (Å; atoms in order): O3–H12 0.96, 1.33, 2.40; N4–H12 2.23, 1.32, 1.01


CC(=[NH2+])C(C)C → C=CC.CC=[NH2+] (loss of propene)

Start (Å)
C -0.41 0.34 -0.68
C 0.22 0.86 -1.92
N -1.62 0.68 -0.39
C 0.34 -0.58 0.22
C 1.39 0.24 0.99
C -0.55 -1.36 1.18
H 0.35 0.02 -2.61
H 1.21 1.25 -1.70
H -0.38 1.63 -2.40
H -2.08 0.30 0.42
H -2.14 1.32 -0.98
H 0.87 -1.28 -0.43
H 1.96 -0.44 1.62
H 0.90 0.97 1.64
H 2.08 0.76 0.34
H -1.02 -0.71 1.92
H 0.05 -2.07 1.74
H -1.32 -1.93 0.66

Saddle point (Å), 60.8 kcal/mol above the start
C 0.03 0.59 -0.38
C 0.39 0.41 -1.86
N -1.23 1.07 0.04
C 0.40 -0.78 0.42
C 1.21 0.25 0.97
C -0.72 -1.41 1.21
H -0.24 -0.37 -2.28
H 1.44 0.12 -1.97
H 0.22 1.34 -2.39
H -1.98 0.43 -0.16
H -1.45 1.98 -0.34
H 0.91 -1.44 -0.26
H 2.23 0.39 0.65
H 0.86 0.80 1.84
H 0.76 1.41 -0.06
H -1.16 -0.72 1.92
H -0.32 -2.26 1.74
H -1.50 -1.78 0.54

Product (Å), 32.1 kcal/mol from the start
C -0.26 1.25 -0.89
C -0.01 0.46 -2.10
N -1.40 1.29 -0.31
C 0.89 -1.08 0.84
C 1.52 0.02 1.26
C -0.45 -1.52 1.32
H -0.80 -0.25 -2.31
H 0.95 -0.04 -2.01
H 0.07 1.16 -2.94
H -2.17 0.72 -0.63
H -1.56 1.87 0.51
H 1.38 -1.72 0.12
H 2.52 0.26 0.92
H 1.09 0.66 2.02
H 0.51 1.89 -0.48
H -0.87 -0.82 2.04
H -0.38 -2.50 1.79
H -1.16 -1.64 0.49

Bond lengths, start to saddle to product (Å; atoms in order): C1–C4 1.49, 1.63, 3.12; C5–H15 1.09, 1.61, 2.76; C1–H15 2.72, 1.15, 1.08